Easiest reactions found, calculated (gas phase, electronic energies; products apart; closed-shell steps only; machine-learned potential)

Reactions of C/C=C(/C)C(C)(C=S)CN

| product | reaction energy (kJ/mol) | barrier (kJ/mol) |
|---|---|---|
| C/C=C(C)\C(C)=C\S.C=N | 71 ± 3 | 125 ± 3 |
| C/C=C(/C)C(C)(C=N)CS | -21 ± 3 | 164 ± 3 |
| C=N.CC/C(C)=C(/C)C=S | 58 ± 3 | 189 ± 3 |
| C=C1[C@@H](C)SC[C@]1(C)CN | -87 ± 3 | 237 ± 9 |
| C/C(=C\S)CN.C=C=CC | 136 ± 3 | 256 ± 3 |

Reactions of CN1CC/C1=C/CCO

| product | reaction energy (kJ/mol) | barrier (kJ/mol) |
|---|---|---|
| C=CC1CCN1C.C=O | 104 ± 3 | 236 ± 3 |
| C=NCC/C=C/CCO | -21 ± 3 | 344 ± 3 |
| CN1CC[C@@H]1[C@@H]1CCO1 | 49 ± 3 | 357 ± 3 |
| C/C=C1/CCN1C.C=O | 89 ± 3 | 387 ± 3 |